Calculated reaction energies (gas phase, electronic energies; closed-shell steps only; ±0.5 kcal/mol)

reaction, reaction energy (kcal/mol)
COC(=O)CC(=O)/C=C/C(C)(C)C>>COC(=O)/C=C(O)/C=C/C(C)(C)C,-4.5
COC(=O)CC(=O)/C=C/C(C)(C)C>>COC(=O)[C@@H]1C(=O)[C@H]1CC(C)(C)C,22.9